Calculated reaction energies (gas phase, electronic energies; reactants and products apart; closed-shell steps only; from a machine-learned potential, ±0.6 kcal/mol)

**NOC(=O)C1(O)CC1**

| product | reaction energy (kcal/mol) |
|---|---|
| C/C=C(/O)C(=O)ON | -10 |
| NOC1(O)OC12CC2 | +40 |
| OC1(C2(O)NO2)CC1 | +19 |
| NOCCC(O)=C=O | +26 |

* * *

**CN(C)OC=C=CO**

| product | reaction energy (kcal/mol) |
|---|---|
| C=NC.O=C/C=C/O | -46 |
| C#CC=O.CN(C)O | +12 |

* * *

**C=C=CC#CC.[CH2-][S+](C)C**

| product | reaction energy (kcal/mol) |
|---|---|
| C=C(C=C=[C-]C)C[S+](C)C | -25 |

* * *

**C1CS[SiH2]1.N=C=CCC=O**

| product | reaction energy (kcal/mol) |
|---|---|
| N=C=CCCO[SiH]1CCS1 | -49 |
| N=C=CCC1CCS[SiH2]O1 | -55 |
| N=C1CCS[SiH2]C1CC=O | -50 |

* * *

**CC/C(Cl)=C1/CCCNS1**

| product | reaction energy (kcal/mol) |
|---|---|
| CCC(Cl)C(=S)CCC=N | +4 |

* * *

**C[C@@H]1NB[C@@H](Br)[C@H]1CCl**

| product | reaction energy (kcal/mol) |
|---|---|
| C[C@@H]1NB(Br)C[C@H]1CCl | -29 |
| C=C1[C@H](Br)BN[C@H]1C.Cl | +18 |
| C=C[C@H](CCl)[C@H](Br)BN | +13 |
| BNC(C)/C(=C/Br)CCl | +30 |
| CC(CCCl)N/B=C\Br | +44 |
| CC[C@H](CCl)[C@H](Br)B=N | +18 |
| B=N[C@@H](C)[C@H](CCl)CBr | +26 |

* * *

**NC=C=C1COCN1**

| product | reaction energy (kcal/mol) |
|---|---|
| N=C/C=C1\COCN1 | -23 |
| C=NC(=C=CN)CO | +7 |
| COCNC#CC=N | +16 |

* * *

**C#CC(C)(N)N.CC1BOCO1**

| product | reaction energy (kcal/mol) |
|---|---|
| C#C/C(C)=[NH+]\[BH-]1OCOC1C.N | -2 |
| CC1BOCC(C(C)(N)N)=CO1 | -35 |